Calculated reactions, lowest barriers found (gas phase, no zero-point energy; products apart; ±0.7 kcal/mol)

From C/C=C(\C=C(/Br)NC)CC

| product | barrier (kcal/mol) | reaction energy (kcal/mol) |
|---|---|---|
| C=C/C(=C\C(Br)NC)CC | 42.5 | -2.4 |
| C=C.CC=C=CC(Br)NC | 76.7 | 37.2 |